[1,5] shift of a group: 12 computed examples (electronic energies, gas phase; closed-shell steps only; machine-learned potential)

(barrier, reaction energy; kcal/mol)
BC1([SiH3])C=CN=C1O → BC1=C(O)N=CC1[SiH3]: 12.1 ± 0.6, -2.3 ± 0.6
CC1(O)C=C(N)C([SiH3])=NC1 → CN1CC(O)=CC(N)=C1[SiH3]: 64.1 ± 0.7, 7.3 ± 0.7
CC(=N)[C@@H](C)[C@H]1CO1 → CC1=[NH+]C[C@@H]([O-])[C@@H]1C: 63.2 ± 0.6, 17.4 ± 0.6
C=CC/C(C)=C(C)\C=N\N → C=CN(N)/C=C(/C)C(=C)C: 51.0 ± 0.7, 11.2 ± 0.7
C/C(=C/C(=C=O)CO)C(C)C → C/C=C(C)/C=C(/CO)C(C)=O: 56.3 ± 0.4, -6.4 ± 0.5
CC/C(F)=C(\C=N\P)OC → C=C(F)/C(=C\N(C)P)OC: 72.0 ± 0.7, 11.0 ± 0.7
CC/C=C(/C)C=O → C=C/C(C)=C\OC: 77.1 ± 0.4, 18.9 ± 0.3
C/C(=C/C=O)C(=S)C=S → CC(=C=S)/C=C\OC=S: 44.4 ± 0.6, 10.5 ± 0.6
C/C=N/C#C/N=C(/Br)SC=O → C/C=N/C(=C=NC(=S)Br)C=O: 23.0 ± 0.8, -13.0 ± 0.8
FC#C/N=C1\CC1P → FC1=C=N/C(=C\P)C1: 39.4 ± 2.1, -9.8 ± 2.1
C=CC1=C(O)C1(C)OC → COC/C=C1C(C)=C\1O: 62.1 ± 0.5, 6.3 ± 0.4
N=C(O)/C=C(Cl)\C(P)=N\O → ON=C=C(Cl)/C=C(/O)NP: 42.0 ± 0.7, 25.8 ± 0.7